[1,2] hydrogen shift: 12 computed examples (gas phase, electronic energies; closed-shell steps only; machine-learned potential)

(barrier, reaction energy; eV)
C=C[C@@H]1N=C(Cl)C(=O)[C@H]1C>>C=CC1=[NH+]C(Cl)=C([O-])C1C  2.72 ± 0.03  0.71 ± 0.03
C=C(N)C(C)N=S>>C=C(N)/C(C)=[NH+]\[S-]  2.01 ± 0.09  -0.68 ± 0.09
CCC1=CNCN=C1C>>CCC1=CNC=[NH+][C-]1C  3.39 ± 0.04  1.78 ± 0.03
CCN1C[C@@]12C=CC[C@@H]2N>>CC[NH+]1[CH-]C12C=CCC2N  2.81 ± 0.03  2.03 ± 0.03
O=NC(=O)OC1=CNO1>>O=NC(=O)OC1[C]NO1  2.76 ± 0.09  1.12 ± 0.09
N[C@@H]1C=CC(=O)[C@@H]1O>>[NH2+]=C1CC=C([O-])C1O  2.45 ± 0.02  1.20 ± 0.02
CC1=C([O-])C[NH+]=[PH]=C1>>CC1=C([O-])C[NH+]=PC1  1.60 ± 0.03  1.50 ± 0.09
N=C(C(=O)CF)N1NO1>>N=C(C(=O)CF)[NH+]1[N-]O1  2.71 ± 0.03  1.38 ± 0.03
CN1NC1=S>>C[NH+]1N=C1[S-]  1.54 ± 0.02  -0.07 ± 0.02
OC1CCN1O>>[O-][NH+]1CCC1O  4.11 ± 0.02  0.80 ± 0.02
CN1OC=C1F>>CN1O[C]C1F  2.58 ± 0.02  1.41 ± 0.02
C=NNCCN(C)C>>C=[NH+][N-]CCN(C)C  2.85 ± 0.02  0.83 ± 0.02